Isomers, calculated energies in kJ/mol (gas phase, no zero-point energy; best shapes found; machine-learned potential, ±1.9 kJ/mol)

O=C1CC[SiH2]C1PS < OC1=CC[SiH2]C1PS < O=C(/C=P/S)CC[SiH3] < O=CCC/[SiH]=C/PS
0, 34, 87, 165

CC1C=COCC(=O)O1 < C#CC(C)OC(=O)CO < CC=C=COC(=O)CO
0, 76, 81